Lowest calculated barriers found (gas phase, no zero-point energy; reactants and products apart; closed-shell steps only; ±0.6 kcal/mol)

reaction, barrier, reaction energy (kcal/mol)
COC(=O)OCCl.NO -> COC(O)(ON)OCCl | 42.6 | 2.0
COC(=O)OCCl.NO -> COC(O)(NO)OCCl | 43.7 | 2.3
COC(=O)OCCl.NO -> CO.NOC(=O)OCCl | 47.7 | 4.2
COC(=O)OCCl.NO -> COC(=O)OCNO.Cl | 48.7 | -5.3
COC(=O)OCCl.NO -> COC(=O)ON.OCCl | 50.1 | -0.8